[1,2] hydrogen shift: 10 computed examples (electronic energies, gas phase; closed-shell steps only; machine-learned potential, ±0.02 eV)

(barrier; eV)
C/C=C/C1=CNCS1 | C/C=C/C1[C]NCS1 | 2.73
CN1CC=CC1(C)CN | C[NH+]1C=C[CH-]C1(C)CN | 3.22
CNCN=O | CN/C=[NH+]/[O-] | 2.00
C/C(=N/O)N1CC1 | CC(N[O-])=[N+]1CC1 | 2.59
OB1CCC(O)N1S | OB1CCC(O)[NH+]1[S-] | 2.07
O=C1NC[C@H]2[C@H](Cl)P1N2O | O=C1NCC2C(Cl)P1[NH+]2[O-] | 2.12
CC/C(=C\N)C(C)(C)F | CCC([C]N)C(C)(C)F | 2.80
CC1(C)C=NCO1 | CC1(C)[CH-][NH+]=CO1 | 3.18
CS/C(C)=C(/C)SS | CS/C(C)=C(/C)[SH]=S | 1.91
CC1(CS)CSC=N1 | CC1(CS)CS[C]N1 | 3.21